Computed reactions and their energies (electronic energies, gas phase; reactants and products apart; closed-shell steps only)

**C=C(S)CC(=O)C=S**
* O=C1C[C-]2CC1S[SH+]2, energy change 17 ± 1 kcal/mol
* C=C([S-])CC(=[OH+])C=S, energy change 22 ± 2 kcal/mol  ([1,5] hydrogen shift)
* O=C1CSCC(=S)C1, energy change -23 ± 1 kcal/mol
* C=C1CC(O)=CSS1, energy change -14 ± 1 kcal/mol
* CC(=S)CC(=O)C=S, energy change -3 ± 1 kcal/mol  ([1,3] hydrogen shift)

**B/C(F)=C(/OC(C)Cl)C(=C)C**
* C[C@@H]1CBC(F)=C1O[C@@H](C)Cl, energy change -30 ± 1 kcal/mol
* B/C(F)=C(/OC=C)C(=C)C.Cl, energy change 24 ± 1 kcal/mol  (loss of hydrogen chloride)
* BC(F)C(=O)C(=C)C.C=CCl, energy change 20 ± 1 kcal/mol
* B/C(F)=C(/O)C(=C)C.C=CCl, energy change 15 ± 1 kcal/mol

**BrC1ONCS1.N=C1CC12CS2**
* N=C(C[C@@H]1CS1)N1CS[C@H](Br)O1, energy change -52 ± 1 kcal/mol
* C[C@@]1(C(=N)N2CS[C@@H](Br)O2)CS1, energy change -57 ± 1 kcal/mol

**COCCNC(=O)CN**
* COCCN/C(O)=C\N, energy change 26 ± 1 kcal/mol  ([1,3] hydrogen shift)
* CO[C@@H]1CN[C@@]1(O)CN, energy change 28 ± 1 kcal/mol
* CN.COCCN=C=O, energy change 22 ± 1 kcal/mol  (loss of methylamine)

**CC1NCNC1=O**
* CC1NCN=C1O, energy change 11 ± 1 kcal/mol  ([1,3] hydrogen shift)
* CC1[NH2+]CN=C1[O-], energy change 35 ± 1 kcal/mol  (hydrogen shift)
* C=CC(=O)NCN, energy change 12 ± 1 kcal/mol
* CC(C=O)NC=N, energy change 18 ± 1 kcal/mol
* CC1=C(O)NCN1, energy change 27 ± 1 kcal/mol  ([1,3] hydrogen shift)

**N/C(=C1\C2[BH2-][S+]12)C(F)(F)Cl**
* [NH2+]=C(C1=C[BH2-]S1)C(F)(F)Cl, energy change 1 ± 1 kcal/mol  (ring opening)
* BSC=C=C(N)C(F)(F)Cl, energy change -7 ± 1 kcal/mol

**CNC(=O)C(N)F**
* C/N=C(\[O-])C=[NH2+].F, energy change 42 ± 1 kcal/mol  (loss of hydrogen fluoride)
* CNC(=O)C=N.F, energy change 13 ± 1 kcal/mol  (loss of hydrogen fluoride)
* C/N=C(/O)C(N)F, energy change 16 ± 1 kcal/mol  ([1,3] hydrogen shift)
* CN/C(O)=C(/N)F, energy change 28 ± 1 kcal/mol  ([1,3] hydrogen shift)
* COC(=N)C(N)F, energy change 18 ± 1 kcal/mol  ([1,3] shift of a group)

**CNC(=O)C(C)N**
* C/N=C(/O)C(C)N, energy change 17 ± 1 kcal/mol  ([1,3] hydrogen shift)
* CN[C@@]1(O)N[C@H]1C, energy change 38 ± 1 kcal/mol
* C=CC(=O)NC.N, energy change 19 ± 1 kcal/mol  (loss of ammonia)
* CN/C(O)=C(/C)N, energy change 28 ± 1 kcal/mol  ([1,3] hydrogen shift)
* CN[C@@]1(O)C[C@H]1N, energy change 39 ± 1 kcal/mol
* CCN.CN=C=O, energy change 23 ± 1 kcal/mol